Easiest calculated reactions found for Fc1ccccn1, by partner (electronic energies, gas phase; relative to separate molecules; machine-learned potential, ±3 kJ/mol)

| partner | products | barrier (kJ/mol) | reaction energy (kJ/mol) |
|---|---|---|---|
| isoprene | C=C[C@@]1(C)C[C@@]2(F)C=C[C@@H]1C=N2 | 132 | 2 |
| hydrazoic acid | FC1=C[C@@H]2NN=N[C@@H]2C=N1 | 151 | 51 |
| N,N-dimethylvinylamine | CN(C)[C@@H]1C[C@@]2(F)C=C[C@@H]1C=N2 | 119 | 2 |
| pyrrole | F[C@@]12C=C[C@@H](C=N1)[C@@H]1C=CN[C@@H]12 | 163 | 74 |
| hydrogen bromide | FC1(Br)C=CC=CN1 | 61 | 28 |
| 1,3-butadiene | C=C[C@@H]1C[C@@H]2C=C[C@H]1C(F)=N2 | 124 | -13 |
| hydrogen cyanide | FC1=N[C@@H]2C=C[C@H]1N=C2 | 174 | 75 |